[R]C=CC#N with hydrogen fluoride (addition): calculated barriers for 11 substituents R (gas phase, electronic energies; relative to separate molecules; lowest routes found; from a machine-learned potential)

R = hydroxy: F.N#C/C=C\O → N#CCC(O)F

R,barrier / eV,reaction energy / eV
methoxy,1.61 ± 0.02,-0.72 ± 0.02
phenoxy,1.63 ± 0.04,-0.74 ± 0.04
hydroxy,1.77 ± 0.02,-0.59 ± 0.02
ethyl,1.97 ± 0.02,-0.57 ± 0.02
allyl,2.05 ± 0.02,-0.56 ± 0.02
fluoromethyl,2.09 ± 0.02,-0.60 ± 0.02
silyl,2.15 ± 0.02,-0.29 ± 0.02
H,2.19 ± 0.02,-0.52 ± 0.02
methylsulfinyl,2.24 ± 0.02,-0.59 ± 0.03
formyl,2.33 ± 0.02,-0.40 ± 0.02
carboxy,2.35 ± 0.02,-0.43 ± 0.02